Computed reactions, easiest found (gas phase, electronic energies; relative to separate molecules; ±0.6 kcal/mol)

Start: C1=CCC=C1.C=CCC(=O)OC(C)=O

| product | reaction energy (kcal/mol) | barrier (kcal/mol) |
|---|---|---|
| C=CCC(=O)O[C@]1(C)O[C@@H]2C=C[C@H]1C2 | -3.9 | 29.2 |